Isomers, calculated energies in kcal/mol (electronic energies, gas phase; best shapes found; from a machine-learned potential)

CC1(O)CCCO1  0.0
CC(O)CCC=O  7.9 ± 0.3
OC1CCCOC1  10.1 ± 0.3
OCC1CCOC1  15.7 ± 0.3
C=C(O)CCCO  16.0 ± 0.3
C=CCC(O)CO  19.9 ± 0.3
COCCCC=O  21.4 ± 0.3
CCCOCC=O  22.4 ± 0.3

Cl[C@@H]1CCSB2S[C@H]21  0.0
S=CB1SCCC1Cl  3.0 ± 0.6
C=CC(Cl)B(S)C=S  23.1 ± 0.6
S=C[BH-]1[S+]=CCC1Cl  36.0 ± 0.6

CN(CB(O)O)N=O  0.0
CO/N=N/CB(O)O  8.3 ± 0.6
C=[N+](C)N([O-])B(O)O  20.7 ± 0.6
CNCB(O)ON=O  27.8 ± 0.6

FC1COC=C1Cl  0.0
C=C(Cl)C(F)C=O  4.2 ± 0.5
FC1=COCC1Cl  4.6 ± 0.5
F[C@@H]1[C@@H]2OC[C@]12Cl  37.9 ± 0.5

C/C(C=C=O)=[O+]\[BH2-]C(=O)Cl  0.0
O=C(Cl)[BH2-][O+]=C1CC(=O)C1  14.8 ± 0.7
O=C1C=C(O[BH2-]C(=[OH+])Cl)C1  25.5 ± 0.7

CC/C(C)=C\C(=O)OC  0.0
C/C=C(C)\C=C(/O)OC  25.6 ± 0.4
C=C(/C=C(/O)OC)CC  29.1 ± 0.4